Calculated relative energies of isomers, kcal/mol (electronic energies, gas phase; best shapes found; machine-learned potential)

isomer,energy
Cc1c[nH]c(CCN)c1,0.0
CC1=CC(C(C)N)=NC1,10.6 ± 0.6
C=C1C=C(CCN)NC1,20.6 ± 0.6
CC1C=C(CC=N)NC1,21.3 ± 0.6
CC1=C[C@]2(C[C@H]2N)NC1,35.7 ± 0.6

isomer,energy
CC1OCNC1=O,0.0
C=C(C=O)OCN,28.1 ± 0.5
O[C@]12C[C@H]1OCN2,40.7 ± 0.5
NCOC1CC1=O,56.3 ± 0.5

isomer,energy
CPC1CCN=C1C,0.0
C/C=N\C(C)=C\PC,18.0 ± 0.6
C=C/N=C(/C)CPC,18.4 ± 0.6

isomer,energy
CN[C@H]1C[C@H](C)CO1,0.0
C=NCCC(C)CO,8.8 ± 0.6
CC1CCN(C)OC1,29.1 ± 0.6

isomer,energy
CC1=C(F)CN=C1F,0.0
Cc1c(F)c[nH]c1F,0.5 ± 0.6
CC1=C(F)C=NC1F,9.6 ± 0.6

isomer,energy
O=C1CC2=CC2C1=O,0.0
O=C1CC2(C=C2)C1=O,2.5 ± 0.3
O=C1C(O)=CC2=CC12,4.4 ± 0.3

isomer,energy
Fc1ccc(CC2=CCCC2)cc1,0.0
Fc1ccc([C@@H]2[C@H]3CCC[C@H]32)cc1,7.4 ± 0.9
FC1=CC/C(=C\C2C=CCC2)C=C1,31.9 ± 0.9

isomer,energy
O=C(O)CC=C1CCCC1,0.0
O=C(O)C[C@@H]1[C@H]2CCC[C@H]21,5.1 ± 0.4
OC(O)=C[C@H]1[C@@H]2CCC[C@H]12,29.3 ± 0.4

isomer,energy
CC1NSCCCO1,0.0
C[C@H]1CO[C@@H](C)N1S,3.6 ± 0.6
C[C@H]1CO[C@H](C)N1S,5.5 ± 0.6
C=CCOC(C)NS,19.9 ± 0.6

isomer,energy
CC[C@H](C)[C@@H](O)[C@@H](N)C=O,0.0
CC[C@H](C)[C@H]1O[C@@H](O)[C@@H]1N,6.9 ± 0.7
CC[C@H](C)[C@@H](O)[C@H]1N[C@@H]1O,14.5 ± 0.7